Lowest calculated barriers found (gas phase, electronic energies; reactants and products apart)

reactant: CC/C=C(/O)N(O)SC#N
product: CC/C=C(/O)N=O.N=C=S
barrier: 17 ± 2 kcal/mol
reaction energy: -1 ± 1 kcal/mol

reactant: C=C(O)S[C@](C)(N)[C@@H](C)O
product: C=C=O.C[C@@H](O)[C@@](C)([NH3+])[S-]
barrier: 26 ± 1 kcal/mol
reaction energy: 31 ± 1 kcal/mol

reactant: C=C(O)S[C@](C)(N)[C@@H](C)O
product: CC(=N)C(C)O.CC(O)=S
barrier: 30 ± 1 kcal/mol
reaction energy: 2 ± 1 kcal/mol

reactant: C=C(O)S[C@](C)(N)[C@@H](C)O
product: C=C(N)C(C)O.CC(O)=S
barrier: 36 ± 1 kcal/mol
reaction energy: 7 ± 1 kcal/mol

reactant: C=C(O)S[C@](C)(N)[C@@H](C)O
product: C[C@@H](O)[C@@](C)(N)CC(O)=S
barrier: 38 ± 1 kcal/mol
reaction energy: -13 ± 1 kcal/mol

reactant: C=C(O)S[C@](C)(N)[C@@H](C)O
product: CC(=O)S[C@](C)(N)[C@@H](C)O
barrier: 53 ± 1 kcal/mol
reaction energy: -18 ± 1 kcal/mol

reactant: C=C(O)S[C@](C)(N)[C@@H](C)O
product: C=CC(C)(N)SC(=C)O.O
barrier: 80 ± 1 kcal/mol
reaction energy: 19 ± 1 kcal/mol

reactant: CC1(C)C=CC=N1
product: CC1=NC=CC1C
barrier: 40 ± 1 kcal/mol
reaction energy: 0 ± 1 kcal/mol

reactant: CC1(C)C=CC=N1
product: Cc1cccn1C
barrier: 52 ± 1 kcal/mol
reaction energy: -9 ± 1 kcal/mol

reactant: CC1(C)C=CC=N1
product: C[C@]12C[C@H]1C=CN2
barrier: 72 ± 1 kcal/mol
reaction energy: 18 ± 1 kcal/mol

reactant: CC1(C)C=CC=N1
product: CC1(C)C=C[C]N1
barrier: 79 ± 1 kcal/mol
reaction energy: 35 ± 1 kcal/mol

reactant: CC1(C)C=CC=N1
product: [C-]#[N+]C(C)(C)C=C
barrier: 85 ± 1 kcal/mol
reaction energy: 22 ± 1 kcal/mol

reactant: CBCC(C)CC
product: CB1CCC(C)C1.[H][H]
barrier: 32 ± 1 kcal/mol
reaction energy: 10 ± 1 kcal/mol

reactant: CBCC(C)CC
product: CBCCC(C)C
barrier: 52 ± 1 kcal/mol
reaction energy: 0 ± 1 kcal/mol

reactant: CBCC(C)CC
product: CCC(C)B(C)C
barrier: 59 ± 1 kcal/mol
reaction energy: -10 ± 1 kcal/mol

reactant: CBCC(C)CC
product: B=CC(C)CC.C
barrier: 61 ± 1 kcal/mol
reaction energy: 46 ± 1 kcal/mol

reactant: CBCC(C)CC
product: CBC(C)C(C)C
barrier: 77 ± 1 kcal/mol
reaction energy: 2 ± 1 kcal/mol

reactant: CBCC(C)CC
product: C.CB/C=C/CC
barrier: 92 ± 2 kcal/mol
reaction energy: 15 ± 1 kcal/mol

reactant: C[SiH2]C1(S)CCC=C1O
product: C[SiH2]C1=C(O)C=CC1.S
barrier: 47 ± 1 kcal/mol
reaction energy: 14 ± 1 kcal/mol

reactant: C[SiH2]C1(S)CCC=C1O
product: C[SiH2]C1=CCC=C1O.S
barrier: 54 ± 1 kcal/mol
reaction energy: 16 ± 1 kcal/mol

reactant: C[SiH2]C1(S)CCC=C1O
product: C=[SiH2].OC1=C(S)CCC1
barrier: 55 ± 1 kcal/mol
reaction energy: 50 ± 1 kcal/mol

reactant: C[SiH2]C1(S)CCC=C1O
product: CC1([SiH2]S)CCC=C1O
barrier: 56 ± 1 kcal/mol
reaction energy: -14 ± 1 kcal/mol

reactant: C[SiH2]C1(S)CCC=C1O
product: C/[SiH]=C1/CCC=C1O.S
barrier: 60 ± 2 kcal/mol
reaction energy: 38 ± 1 kcal/mol

reactant: C[SiH2]C1(S)CCC=C1O
product: C[SiH2]C1(S)CCCC1=O
barrier: 66 ± 1 kcal/mol
reaction energy: -10 ± 1 kcal/mol

reactant: C[SiH2]C1(S)CCC=C1O
product: CC/C=C(/O)C(=S)[SiH2]C
barrier: 72 ± 1 kcal/mol
reaction energy: 12 ± 1 kcal/mol

reactant: C[SiH2]C1(S)CCC=C1O
product: C[SiH2]C(=S)CC/C=C/O
barrier: 82 ± 1 kcal/mol
reaction energy: 20 ± 1 kcal/mol

reactant: C[SiH2]C1(S)CCC=C1O
product: C[SiH2]C(S)CCC=C=O
barrier: 86 ± 1 kcal/mol
reaction energy: 15 ± 1 kcal/mol

reactant: C#COPCF.N#CN1CC1Cl
product: FCPOC1=CCC(Cl)N=C=N1
barrier: 44 ± 1 kcal/mol
reaction energy: -60 ± 1 kcal/mol

reactant: C#COPCF.N#CN1CC1Cl
product: C#COP(CF)C(=N)N1CC1Cl
barrier: 49 ± 1 kcal/mol
reaction energy: -22 ± 1 kcal/mol

reactant: F[C@]12C[C@H]1C[C@H](Cl)O2
product: Cl.F[C@]12C[C@H]1C=CO2
barrier: 47 ± 1 kcal/mol
reaction energy: 17 ± 1 kcal/mol

reactant: F[C@]12C[C@H]1C[C@H](Cl)O2
product: O=C(F)C[C@H]1C[C@@H]1Cl
barrier: 59 ± 2 kcal/mol
reaction energy: -17 ± 1 kcal/mol

reactant: F[C@]12C[C@H]1C[C@H](Cl)O2
product: F[C@]12C[C@H]1[C@H](Cl)CO2
barrier: 72 ± 1 kcal/mol
reaction energy: 3 ± 1 kcal/mol

reactant: F[C@]12C[C@H]1C[C@H](Cl)O2
product: C=C1C[C@H](Cl)O[C@H]1F
barrier: 72 ± 1 kcal/mol
reaction energy: -13 ± 1 kcal/mol

reactant: F[C@]12C[C@H]1C[C@H](Cl)O2
product: C[C@@]1(F)C=C[C@H](Cl)O1
barrier: 73 ± 1 kcal/mol
reaction energy: -19 ± 1 kcal/mol

reactant: F[C@]12C[C@H]1C[C@H](Cl)O2
product: O=CC[C@@H]1C[C@]1(F)Cl
barrier: 81 ± 1 kcal/mol
reaction energy: 4 ± 1 kcal/mol

reactant: F[C@]12C[C@H]1C[C@H](Cl)O2
product: O[C@@H](Cl)C[C@@H]1C=C1F
barrier: 86 ± 1 kcal/mol
reaction energy: 39 ± 1 kcal/mol

reactant: F[C@]12C[C@H]1C[C@H](Cl)O2
product: Cl[C@H]1C[C@@H]2C=C2O1.F
barrier: 90 ± 1 kcal/mol
reaction energy: 62 ± 1 kcal/mol

reactant: F[C@]12C[C@H]1C[C@H](Cl)O2
product: ClC1CC2=C(C2)O1.F
barrier: 92 ± 1 kcal/mol
reaction energy: 65 ± 1 kcal/mol

reactant: F[C@]12C[C@H]1C[C@H](Cl)O2
product: FC1=CCCC(Cl)O1
barrier: 95 ± 1 kcal/mol
reaction energy: -16 ± 1 kcal/mol

reactant: CP(C(N)Cl)C(C)(C)Br
product: CP(C=N)C(C)(C)Br.Cl
barrier: 29 ± 1 kcal/mol
reaction energy: 19 ± 1 kcal/mol

reactant: CP(C(N)Cl)C(C)(C)Br
product: CP(Cl)C(N)C(C)(C)Br
barrier: 40 ± 1 kcal/mol
reaction energy: -14 ± 1 kcal/mol

reactant: CP(C(N)Cl)C(C)(C)Br
product: Br.C=C(C)P(C)C(N)Cl
barrier: 49 ± 1 kcal/mol
reaction energy: 22 ± 1 kcal/mol

reactant: CP(C(N)Cl)C(C)(C)Br
product: CP(Br)C(C)(C)C(N)Cl
barrier: 53 ± 1 kcal/mol
reaction energy: -16 ± 1 kcal/mol